Isomers by computed energy, kcal/mol (electronic energies, gas phase; best shapes found; machine-learned potential, ±0.7 kcal/mol)

| isomer | energy |
|---|---|
| C/C=C(/O)C(=O)C(C)(C)N | 0.0 |
| C=CC(O)(C=O)C(C)(C)N | 8.5 |
| C=C/C(O)=C(\O)C(C)(C)N | 11.4 |
| C/C=C(/O)[C@@]1(O)C[C@]1(C)N | 21.6 |